Isomers by computed energy, kJ/mol (gas phase, electronic energies; best shapes found; ±3 kJ/mol)

CC/N=C(\O)CCC=O  0
C/C=N\C(=O)CCCO  4
CCN1OCCCC1=O  88
CCN1C(=O)C1CCO  122

---

O=CC(O)C(=O)Cl  0
O=C1O[C@@H](Cl)[C@@H]1O  23
OC1=C(O)C(Cl)O1  157